Lowest calculated barriers found (electronic energies, gas phase; products apart; closed-shell steps only; machine-learned potential)

product, barrier, reaction energy (kcal/mol)

From C[C@@]1(Cl)[C@@H]2CO[C@@H]21
CC1=CCOC1Cl	15.0 ± 0.6	-38.2 ± 0.5
C=O.CC1(Cl)C=C1	72.9 ± 2.1	25.7 ± 0.5
From CC1=C(C)NOC(C)C1
C=CC/C(C)=C(/C)NO	74.2 ± 0.6	18.9 ± 0.6
From NNCC(O)F
F.NNCC=O	46.8 ± 0.4	12.2 ± 0.4
F.NN/C=C/O	61.6 ± 0.4	22.4 ± 0.4
N.N=CC(O)F	64.1 ± 0.4	-9.7 ± 0.4
FC1CO1.NN	78.0 ± 0.4	40.0 ± 0.4
CNN.O=CF	88.9 ± 0.4	11.8 ± 0.4
From C[C@]1(O)[C@@H]2CC[C@H]1[C@@H]2N
CC(=O)C1C=CCC1.N	48.1 ± 0.6	-8.4 ± 0.6
C.N[C@H]1[C@@H]2CC[C@H]1C2=O	89.3 ± 0.7	10.6 ± 0.7